Loss of ethane: 12 computed examples (electronic energies, gas phase; products apart; closed-shell steps only)

barrier, reaction energy in kcal/mol
- C=C(C)B(O)CC → C=C(C)B=O.CC: 62.4 ± 0.5, +10.6 ± 0.5
- C=C(C)P(O)CC → C=C(C)P=O.CC: 69.1 ± 0.5, +17.1 ± 0.5
- CC[C@](C)(S)[C@@H](N)O → CC.CC(=S)C(N)O: 71.6 ± 0.6, +19.1 ± 0.6
- CCC(=O)O → CC.O=C=O: 76.7 ± 0.2, -4.4 ± 0.2
- CCC(O)(CF)NN → CC.N/N=C(\O)CF: 94.2 ± 0.6, +9.7 ± 0.6
- CCC(O)C#CN=O → CC.O=CC#CN=O: 94.9 ± 0.6, +20.1 ± 0.6
- C=C(OC)C(C)(CC)NC → C=C(OC)/C(C)=N/C.CC: 99.6 ± 0.7, +14.9 ± 0.7
- C=CNC(C)(/C=C/C)CC → C=C/N=C(C)/C=C/C.CC: 99.8 ± 0.7, +13.2 ± 0.7
- CCC(C)(CCl)NC → C/N=C(/C)CCl.CC: 101.2 ± 0.6, +16.5 ± 0.6
- CCC(C)(CCl)NC → C/N=C(\C)CCl.CC: 101.5 ± 0.6, +14.9 ± 0.6
- CC[C@H]1N[C@@H](C)C1(C)C → CC.CC1N=CC1(C)C: 106.4 ± 0.6, +21.2 ± 0.6
- CC/C(N)=C/C(N)CS → CC.N=C=CC(N)CS: 108.2 ± 0.6, +32.3 ± 0.6